Calculated reactions, lowest barriers found (gas phase, electronic energies; reactants and products apart; closed-shell steps only)

**CNC1(N)CCOC1**

| product | barrier (kcal/mol) | reaction energy (kcal/mol) | kind |
|---|---|---|---|
| CN.N=C1CCOC1 | 53.9 ± 0.6 | 15.1 ± 0.6 | loss of methylamine |
| C/N=C1\CCOC1.N | 62.6 ± 0.6 | 9.7 ± 0.6 | loss of ammonia |
| CNC1=CCOC1.N | 73.7 ± 0.6 | 12.6 ± 0.6 | loss of ammonia |
| C=CC(N)(CO)NC | 83.9 ± 0.6 | 8.4 ± 0.6 |  |

**CC[SiH](C)Cl.FC1=CN=[PH]=C1F**

| product | barrier (kcal/mol) | reaction energy (kcal/mol) | kind |
|---|---|---|---|
| CC[Si@](C)(Cl)N1C=C(F)[C@@H](F)P1 | 37.1 ± 0.8 | -45.2 ± 0.8 | addition |
| C[C@H]([Si@H](C)Cl)[C@@]1(F)PNC=C1F | 60.5 ± 0.9 | -20.0 ± 0.8 | addition |
| C[Si@H](Cl)CC[C@@]1(F)PNC=C1F | 61.6 ± 0.8 | -21.4 ± 0.8 | addition |

**CPC/C(C)=N/CN**

| product | barrier (kcal/mol) | reaction energy (kcal/mol) | kind |
|---|---|---|---|
| CPCC(C)/N=C/N | 56.3 ± 2.1 | -8.8 ± 0.6 |  |
| C=N.CPCC(C)=N | 60.0 ± 0.6 | 17.6 ± 0.6 |  |
| CC1CP(C)N1CN | 61.6 ± 2.1 | -4.6 ± 0.6 |  |